Isomers by computed energy, eV (gas phase, electronic energies; best shapes found; ±0.04 eV)

CS(=O)NC(=S)Nc1ccccc1 < [CH2-][S+](O)NC(=S)Nc1ccccc1 < [CH2-][S+]1NC(=S)NC2C=CC=CC2O1
0.00, 1.43, 2.68